Calculated barriers for different R in [R]C=CN(C)C with hydrazine (addition) (gas phase, no zero-point energy; relative to separate molecules; closed-shell steps only; lowest routes found; ±0.7 kcal/mol)

R = methoxymethyl: COC/C=C/N(C)C.NN → COCCC(NN)N(C)C

barrier, kcal/mol
CN(C)/C=C/C(=O)O.NN → CN(C)C(CC(=O)O)NN: 39.3
CN(C)/C=C/B(O)O.NN → CN(C)C(CB(O)O)NN: 47.2
C=CN(C)C.NN → CC(NN)N(C)C: 49.3
CN(C)/C=C/N.NN → CN(C)C(CN)NN: 51.4
COC/C=C/N(C)C.NN → COCCC(NN)N(C)C: 53.0
CN(C)/C=C/C1CCC1.NN → CN(C)C(CC1CCC1)NN: 53.8